Calculated barriers (gas phase, no zero-point energy; ±0.6 kcal/mol)

Reactions of CCC#CCSCO
→ C=C=CCC.OC=S: activation energy 40.0 kcal/mol
→ C=O.CCC#CCS: activation energy 53.6 kcal/mol
→ C=C=C(CC)SCO: activation energy 56.6 kcal/mol
→ CC/C=C1\CSCO1: activation energy 62.9 kcal/mol
→ C=C=C=CC.OCS: activation energy 71.7 kcal/mol
→ CCC1=CCSCO1: activation energy 74.7 kcal/mol

* * *

Reactions of CC[C@]1(C=O)C[C@H]1N
→ CC/C(=C/O)CC=N: activation energy 11.8 kcal/mol
→ CCC(=C=O)C(C)N: activation energy 58.1 kcal/mol
→ C=C.NC1C/C1=C\O: activation energy 75.1 kcal/mol